Calculated reactions (gas phase, no zero-point energy; reactants and products apart; ±0.5 kcal/mol)

FC(F)(F)OC[SH:1].[N+](#[CH:2])[O-:3] → FC(F)(F)OC[S:1]/[CH:2]=N\[OH:3] (addition): broken S1–H4; formed S1–C2, H4–O3; ΔE -33.1 kcal/mol   barrier 18.9 kcal/mol

FC(F)(F)O[CH2:1]S.[N+](#[CH:2])[O-:3] → FC(F)(F)O[CH:1](S)/[CH:2]=N\[OH:3] (addition): broken C1–H4; formed C1–C2, H4–O3; ΔE -31.0 kcal/mol   barrier 49.8 kcal/mol

F[C:3](F)([O:2][CH2:1]S)[F:4].[N+](#[CH:5])[O-:6] → F[C:3](F)=[O:2].N(=[CH:5]/[F:4])/[OH:6].S[CH:1] (fragmentation): broken C1–O2, C1–H7, C3–F4; formed F4–C5, H7–O6; ΔE 50.6 kcal/mol   barrier 68.6 kcal/mol

CSC[SH:1].[N+](#[CH:2])[O-:3] → CSC[S:1]/[CH:2]=N\[OH:3] (addition): broken S1–H4; formed S1–C2, H4–O3; ΔE -32.8 kcal/mol   barrier 18.9 kcal/mol

CSCS.[N+](#[CH:1])[O-:2] → CSCS.[N+](#[C-:1])[OH:2] (hydrogen shift, carried by another molecule): broken C1–H3; formed O2–H3; ΔE 14.7 kcal/mol   barrier 45.9 kcal/mol

CC(=O)CC[SH:1].[N+](#[CH:2])[O-:3] → CC(=O)CC[S:1]/[CH:2]=N\[OH:3] (addition): broken S1–H4; formed S1–C2, H4–O3; ΔE -33.2 kcal/mol   barrier 15.8 kcal/mol

CC(=O)CCS.[N+](#[CH:1])[O-:2] → CC(=O)CCS.[N+](#[C-:1])[OH:2] (hydrogen shift, carried by another molecule): broken C1–H3; formed O2–H3; ΔE 14.7 kcal/mol   barrier 46.6 kcal/mol

C#[N+:2][O-:3].CC(=O)CC[SH:1] → C#[N:2].CC(=O)CC[SH:1]=[O:3] (substitution at oxygen): broken N2–O3; formed S1–O3; ΔE -27.7 kcal/mol   barrier 52.8 kcal/mol

NCC[SH:1].[N+](#[CH:2])[O-:3] → NCC[S:1]/[CH:2]=N\[OH:3] (addition): broken S1–H4; formed S1–C2, H4–O3; ΔE -32.9 kcal/mol   barrier 16.1 kcal/mol

NC[CH2:1]S.[N+](#[CH:2])[O-:3] → NC[CH:1](S)/[CH:2]=N\[OH:3] (addition): broken C1–H4; formed C1–C2, H4–O3; ΔE -33.1 kcal/mol   barrier 46.7 kcal/mol

C#[N+:2][O-:3].NCC[SH:1] → C#[N:2].NCC[SH:1]=[O:3] (substitution at oxygen): broken N2–O3; formed S1–O3; ΔE -27.5 kcal/mol   barrier 50.6 kcal/mol

C#[N+:2][O-:3].SCC[NH2:1] → C#[N:2].SCC[NH2+:1][O-:3] (substitution at oxygen): broken N2–O3; formed N1–O3; ΔE 3.9 kcal/mol   barrier 51.4 kcal/mol

C#[N+:2][O-:3].NCC[SH:1] → C#[N:2].NCC[S:1][OH:3] (exchange): broken S1–H4, N2–O3; formed S1–O3, H4–O3; ΔE -39.9 kcal/mol   barrier 57.4 kcal/mol

CC[SH:1].[N+](#[CH:2])[O-:3] → CC[S:1]/[CH:2]=N\[OH:3] (addition): broken S1–H4; formed S1–C2, H4–O3; ΔE -34.4 kcal/mol   barrier 14.9 kcal/mol

CC[SH:1].[O-][N+]#[CH:2] → CC[SH+:1]/[CH:2]=N\[O-] (addition): formed S1–C2; ΔE 9.8 kcal/mol   barrier 18.7 kcal/mol

C[CH2:1]S.[N+](#[CH:2])[O-:3] → C[CH:1](S)/[CH:2]=N\[OH:3] (addition): broken C1–H4; formed C1–C2, H4–O3; ΔE -34.2 kcal/mol   barrier 47.6 kcal/mol

SC[CH3:1].[N+](#[CH:2])[O-:3] → SC[CH2:1]/[CH:2]=N\[OH:3] (addition): broken C1–H4; formed C1–C2, H4–O3; ΔE -33.0 kcal/mol   barrier 48.3 kcal/mol

C#[N+:2][O-:3].CC[SH:1] → C#[N:2].CC[SH:1]=[O:3] (substitution at oxygen): broken N2–O3; formed S1–O3; ΔE -28.6 kcal/mol   barrier 49.5 kcal/mol

ClCC[SH:1].[N+](#[CH:2])[O-:3] → ClCC[S:1]/[CH:2]=N\[OH:3] (addition): broken S1–H4; formed S1–C2, H4–O3; ΔE -34.0 kcal/mol   barrier 16.7 kcal/mol

C#[N+:2][O-:3].ClCC[SH:1] → C#[N:2].ClCC[SH:1]=[O:3] (substitution at oxygen): broken N2–O3; formed S1–O3; ΔE -26.7 kcal/mol   barrier 48.3 kcal/mol

C#[N+:2][O-:3].S[CH2:1]CCl → C#[N:2].S[CH:1](CCl)[OH:3] (exchange): broken C1–H4, N2–O3; formed C1–O3, H4–O3; ΔE -49.6 kcal/mol   barrier 65.0 kcal/mol